Loss of ethanol: 5 computed examples (gas phase, electronic energies; products apart; closed-shell steps only; from a machine-learned potential, ±0.018 eV)

reaction energy in eV
- C=CCC(C)(C)OCC → C=CCC(=C)C.CCO: 0.78
- CCO[C@@H](CN)[C@@H](C)S → CC(S)/C=C/N.CCO: 0.59
- CCOC(O)(C=O)C(C)=O → CC(=O)C(=O)C=O.CCO: 0.89
- CCOCBO → B1CO1.CCO: 1.91
- CCOCBO → CB=O.CCO: -0.47